Lowest calculated barriers found (gas phase, electronic energies; reactants and products apart; closed-shell steps only)

Reactant: C[C@]1(CF)C[C@H]1NN=S
Product: C[C@]1(CF)C[C@H]1/N=N/S
Reaction energy: -2 ± 1 kcal/mol
Barrier: 28 ± 1 kcal/mol

Reactant: C[C@]1(CF)C[C@H]1NN=S
Product: CC1(CF)C=[NH+]N([S-])C1
Reaction energy: 5 ± 1 kcal/mol
Barrier: 50 ± 2 kcal/mol


Reactant: CONC(N)(C#CO)OC
Product: C=O.CONC(N)=C=CO
Reaction energy: 3 ± 1 kcal/mol
Barrier: 45 ± 1 kcal/mol

Reactant: CONC(N)(C#CO)OC
Product: COC(=N)C#CO.CON
Reaction energy: 8 ± 1 kcal/mol
Barrier: 53 ± 1 kcal/mol

Reactant: CONC(N)(C#CO)OC
Product: CONC(N)(C=C=O)OC
Reaction energy: -36 ± 1 kcal/mol
Barrier: 63 ± 1 kcal/mol


Reactant: CCC(=O)[C@H](N)[Si@H](C)NC
Product: CC/C(=C\N)O[SiH](C)NC
Reaction energy: -16 ± 1 kcal/mol
Barrier: 27 ± 1 kcal/mol

Reactant: CCC(=O)[C@H](N)[Si@H](C)NC
Product: CCC=O.CN/[Si](C)=C\N
Reaction energy: 51 ± 1 kcal/mol
Barrier: 58 ± 1 kcal/mol

Reactant: CCC(=O)[C@H](N)[Si@H](C)NC
Product: C/C=C(/O)[C@H](N)[Si@H](C)NC
Reaction energy: 13 ± 1 kcal/mol
Barrier: 66 ± 1 kcal/mol

Reactant: CCC(=O)[C@H](N)[Si@H](C)NC
Product: C.CCC(=O)/C(N)=[SiH]/NC
Reaction energy: 44 ± 1 kcal/mol
Barrier: 77 ± 1 kcal/mol


Reactant: C#CC1CC=N1.CC(Cl)C#CN
Product: C[C@H](Cl)C(=C=N)/C=C/[C@H]1CC=N1
Reaction energy: -56 ± 1 kcal/mol
Barrier: 24 ± 1 kcal/mol

Reactant: C#CC1CC=N1.CC(Cl)C#CN
Product: C#C[C@H]1CCN1C(=C=N)[C@@H](C)Cl
Reaction energy: -30 ± 1 kcal/mol
Barrier: 26 ± 1 kcal/mol

Reactant: C#CC1CC=N1.CC(Cl)C#CN
Product: C=C(C(N)=C=C(C)Cl)C1CC=N1
Reaction energy: -50 ± 1 kcal/mol
Barrier: 33 ± 1 kcal/mol

Reactant: C#CC1CC=N1.CC(Cl)C#CN
Product: C#C[C@H]1C=CN1/C(=C/N)[C@@H](C)Cl
Reaction energy: -32 ± 1 kcal/mol
Barrier: 38 ± 1 kcal/mol


Reactant: C#CCOC(=C)OCC=C
Product: C=C=CCC(=O)OCC=C
Reaction energy: -39 ± 1 kcal/mol
Barrier: 25 ± 1 kcal/mol

Reactant: C#CCOC(=C)OCC=C
Product: C#CCOC(=O)CCC=C
Reaction energy: -37 ± 1 kcal/mol
Barrier: 26 ± 1 kcal/mol

Reactant: C#CCOC(=C)OCC=C
Product: C#CCOC(C)=O.C=C=C
Reaction energy: -3 ± 1 kcal/mol
Barrier: 52 ± 1 kcal/mol

Reactant: C#CCOC(=C)OCC=C
Product: C=CCOC1(C)C=C=CO1
Reaction energy: 19 ± 1 kcal/mol
Barrier: 80 ± 2 kcal/mol

Reactant: C#CCOC(=C)OCC=C
Product: C#CCO.C#COCC=C
Reaction energy: 45 ± 1 kcal/mol
Barrier: 85 ± 1 kcal/mol


Reactant: C/C=C/N(C=O)C(=N)F
Product: C/C=C/N=C/O.N#CF
Reaction energy: 41 ± 1 kcal/mol
Barrier: 42 ± 1 kcal/mol

Reactant: C/C=C/N(C=O)C(=N)F
Product: C/C=C/N(C#N)C=O.F
Reaction energy: 14 ± 1 kcal/mol
Barrier: 54 ± 1 kcal/mol

Reactant: C/C=C/N(C=O)C(=N)F
Product: CC(C=O)/C=N/C(=N)F
Reaction energy: 9 ± 1 kcal/mol
Barrier: 58 ± 1 kcal/mol

Reactant: C/C=C/N(C=O)C(=N)F
Product: C#CC.N=C(F)/N=C/O
Reaction energy: 40 ± 1 kcal/mol
Barrier: 71 ± 1 kcal/mol